Loss of methanol, calculated (gas phase, no zero-point energy; products apart; closed-shell steps only; from a machine-learned potential)

reaction energy in kJ/mol
- CO[C@@](N)(O)[C@@H](C)Br → CC(Br)C(N)=O.CO: 0 ± 2
- C=C1C=C(C(S)OC)CC1 → C=C1C=C(C=S)CC1.CO: 45 ± 3
- COCC(S)S → CO.S=CCS: 59 ± 2
- CO[C@@](N)(O)[C@@H](C)Br → CC(Br)C(=N)O.CO: 52 ± 2
- COCN[C@@]1(F)O[C@@H]1Cl → C=N[C@@]1(F)O[C@@H]1Cl.CO: 79 ± 3
- COC(SC)C(C)C → CO.CSC=C(C)C: 58 ± 2
- CO[C@@H](C=O)[C@@H](C)CC=O → C/C(=C/C=O)CC=O.CO: 50 ± 2
- CC(S)(CO)/C(O)=C/N → CC(=S)/C(O)=C/N.CO: 45 ± 3
- CS[C@@H](C)[C@@H](S)CO → CO.CSC(C)C=S: 98 ± 2
- C/C=C(\OC)C(C)C → CC=C=C(C)C.CO: 114 ± 1
- CC(S)(Cl)CO → CC(=S)Cl.CO: 99 ± 2
- CC(=N)CN(O)C(C)C → C/C=N/CC(C)=N.CO: -39 ± 3